Calculated relative energies of isomers, kcal/mol (electronic energies, gas phase; best shapes found)

CSC=C=O  0.0
OC1=CSC1  7.7 ± 0.4
C=[S+]/C=C/[O-]  26.0 ± 0.5

---

O=C1C[C@@H]2OC=C[C@@H]2O1  0.0
O=CCC1C=CC(=O)O1  0.2 ± 0.4
O=C/C=C/C=C\C(=O)O  4.6 ± 0.4
O=C1O[C@@H]2C=CO[C@H]1C2  6.5 ± 0.4
O=C=CCC(=O)CC=O  22.5 ± 0.4
O=CCC1C=C=C(O)O1  62.3 ± 0.4

---

OC1=CC(O)C(=C=C=S)S1  0.0
O=C[C@@H]1O[C@@H]1C(=S)C=C=S  10.7 ± 0.7
O[C@@H]1SC(=C=C=S)[C@H]2O[C@@H]12  11.2 ± 0.7
O=C[C@@H]1O[C@@H]1C(S)=C=C=S  23.9 ± 0.7
O[C@@H]1SC2=C3[C]SO[C@@H]1[C@H]32  64.8 ± 0.7
O[C@@H]1SC2=C3[C]S[C@H]1O[C@@H]32  67.6 ± 0.7

---

O=C(F)/C=C/F  0.0
O=C=CC(F)F  12.1 ± 0.4
O=CC=C(F)F  14.7 ± 0.4
OC#CC(F)F  46.1 ± 0.4

---

CC#CCSC(C)OC(=O)O  0.0
C=C=C(CSC(C)O)C(=O)O  5.5 ± 0.8
C=C=C1CSC(C)OC1(O)O  10.5 ± 0.8
C=C=C(CSC=C)C(O)(O)O  24.0 ± 0.8
C#CC(=C)C(O)(O)OC(C)S  30.8 ± 0.8

---

C=C1COC(N)(CC)NN1  0.0
CCC(=N)NNC1(O)CC1  3.8 ± 0.7
CCC1(N)NNC2(CC2)O1  4.0 ± 0.7

---

C=CCC(=O)C(=O)Br  0.0
O=C1CC[C@@H]2O[C@]12Br  6.5 ± 0.6
O=C=C(Br)OC1CC1  47.2 ± 0.6

---

C=C1OCC(=O)O1  0.0
O=CC1CC(=O)O1  4.0 ± 0.3
CC(=O)OC=C=O  9.8 ± 0.3
CC(=O)C(=O)C=O  10.2 ± 0.3
C=C(O)OC=C=O  38.7 ± 0.3
O=C1CC([C]O)O1  51.1 ± 0.3

---

C=C(C)C(C)(C=O)CC  0.0
CC/C(C)=C(C)/C=C/O  5.3 ± 0.4
CC/C(C)=C(C)\C=C/O  5.6 ± 0.4
CC[C@@]1(C)C(C)=C[C@@H]1O  13.7 ± 0.4
CC[C@@]1(C)[C@@H](C)[C@@H]2O[C@@H]21  28.6 ± 0.4

---

C=NC/C=C(/C)O  0.0
CC(=O)C1CNC1  1.9 ± 0.5
C=C(O)C1CNC1  12.6 ± 0.5
CC(O)=C1CNC1  14.2 ± 0.5